Computed reactions and their energies (gas phase, electronic energies; relative to separate molecules; products apart, ions in contact; closed-shell steps only; machine-learned potential)

**COCC(=O)/N=C\C(F)F**
1. COC/C(O)=N/C=C(F)F; energy change 9.6 ± 0.7 kcal/mol

---

**CN1NC1C=O.COCCS**
1. CN/[NH+]=C\C=O.COCC[S-]; energy change 27.1 ± 2.1 kcal/mol
2. COCCS[C@H](O)[C@H]1NN1C; energy change -16.1 ± 0.8 kcal/mol

---

**O=C(CCl)/N=C\Oc1ccccc1**
1. ClCC1=NCOc2ccccc2O1; energy change 5.7 ± 0.9 kcal/mol

---

**CCC(C(=O)NO)C(C)(C)N**
1. CC(C)=N.CC/C=C(\O)NO; energy change 42.5 ± 0.8 kcal/mol
2. CC/C(=C(\[O-])[NH2+]O)C(C)(C)N; energy change 34.3 ± 0.8 kcal/mol
3. C.CC/C(C(=O)NO)=C(\C)N; energy change 11.1 ± 0.8 kcal/mol